Lowest calculated barriers found (gas phase, no zero-point energy; products apart; ±3 kJ/mol)

reaction, barrier, reaction energy (kJ/mol)
CCC(C)(C)C(=S)OC(C)O -> C=CO.CCC(C)(C)C(=O)S | 193 | 89
CCC(C)(C)C(=S)OC(C)O -> CC=O.CCC(C)(C)C(O)=S | 196 | 60
CCC(C)(C)C(=S)OC(C)O -> CCC(C)(C)C(=O)SC(C)O | 197 | -24
CCC(C)(C)C(=S)OC(C)O -> C=COC(=S)C(C)(C)CC.O | 333 | 106
CCC(C)(C)C(=S)OC(C)O -> C.CCC(C)(C)C(=S)OC=O | 395 | 67